Ring closure (ring of 6): 9 computed examples (gas phase, no zero-point energy; closed-shell steps only; from a machine-learned potential)

(barrier, reaction energy; kcal/mol)
CP(C)CCN=[N+]=[N-]>>CP1(C)=NN=NCC1  29.8 ± 0.6  3.5 ± 0.6
N=C([O-])Cc1ccc(F)cc1>>O=C1CC2=CC(N1)C(F)=C[CH-]2  67.8 ± 0.8  65.5 ± 0.8
[N-]=[N+]=NCCS>>C1C[SH]=NN=N1  48.5 ± 0.4  47.5 ± 0.4
CC#C/N=C(/N)C(C)=N>>CC1=C=NC(N)=C(C)N1  38.5 ± 0.6  11.2 ± 0.6
C=C=C=C(N=C=C)SC>>C=C1CC#CC(SC)=N1  32.9 ± 0.6  -0.6 ± 0.6
[C-]#[N+]C(=O)OC(C)=N>>Cc1[nH+][c-]nc(=O)o1  19.5 ± 0.6  18.7 ± 0.6
C=C/C=C(C)\C(=C/C)CO>>CC1=C(CO)C(C)CC=C1  33.7 ± 0.4  -18.0 ± 0.4
C=C/N=C1\C(=N)CNC1CC>>CCC1NCC2=C1N=CCN2  21.2 ± 0.8  -10.7 ± 0.8
C=C/C(C)=C(C)\C=C\N>>CC1=CCC(N)C=C1C  28.5 ± 0.7  -16.1 ± 0.6